Loss of fluoromethane, calculated (electronic energies, gas phase; products apart, ions in contact; closed-shell steps only)

(reaction energy; kcal/mol)
CCO[C@@H](Br)[C@@H](C)CF → C/C=C(/Br)OCC.CF: 29.9 ± 0.6
N=C(CF)/C(=C/Cl)CN → CF.N#C/C(=C/Cl)CN: 8.8 ± 0.6
[OH2+]CCF → C=[OH+].CF: 15.6 ± 0.3
N#CC(F)(CF)NS → CF.N#C/C(F)=N/S: 18.1 ± 0.6
CCC(F)(C#N)C(F)(F)Cl → C=C(C#N)C(F)(F)Cl.CF: 23.8 ± 0.7